Calculated reactions, lowest barriers found (gas phase, no zero-point energy; reactants and products apart; closed-shell steps only)

Start: C1=NOCC1.N/C(F)=C(\N)S
* N=C(S)[C@@](N)(F)[C@@H]1CCON1, Ea = 1.12 ± 0.03 eV, reaction energy -0.92 ± 0.03 eV  (addition)
* N=C(S)C(N)(F)N1CCCO1, Ea = 1.58 ± 0.03 eV, reaction energy -0.81 ± 0.03 eV  (addition)

---

Start: N#C[C@@]1(F)SS[C@@H]1N
* N#CC(F)(C=[NH2+])S[S-], Ea = 1.28 ± 0.03 eV, reaction energy 0.62 ± 0.03 eV  (ring opening)
* N#CC1(F)C(N)S1=S, Ea = 1.55 ± 0.09 eV, reaction energy 0.90 ± 0.02 eV  ([1,2] shift of a group)

---

Start: C#C/C(C)=C/C(C)O
* C#C/C(C)=C/C=C.O, Ea = 2.94 ± 0.01 eV, reaction energy 0.43 ± 0.01 eV  (loss of water)
* C#CC(=C)/C=C\C.O, Ea = 3.03 ± 0.01 eV, reaction energy 0.61 ± 0.01 eV  (loss of water)
* C#C[C@@H](C)[C@H]1O[C@@H]1C, Ea = 3.17 ± 0.01 eV, reaction energy 0.53 ± 0.01 eV
* C=C=C(C)[C@@H]1C[C@H]1O, Ea = 3.48 ± 0.01 eV, reaction energy 0.38 ± 0.01 eV
* C#CC(=C)C.CC=O, Ea = 3.69 ± 0.01 eV, reaction energy 0.60 ± 0.01 eV  (loss of acetaldehyde)
* C/C=C/C(C)=C=CO, Ea = 3.97 ± 0.01 eV, reaction energy -0.13 ± 0.01 eV  ([1,5] shift of a group)

---

Start: C[C@@H]1C(=S)NCN[C@@]1(C)S
* C[C@@H]1C(=S)NC[NH2+][C@@]1(C)[S-], Ea = 1.54 ± 0.03 eV, reaction energy 0.97 ± 0.03 eV  ([1,3] hydrogen shift)
* C[C@@H]1C(S)=NCN[C@@]1(C)S, Ea = 1.76 ± 0.03 eV, reaction energy 0.36 ± 0.03 eV  ([1,3] hydrogen shift)
* C[C@H]1[C@@]2(C)NCN[C@]1(S)S2, Ea = 1.80 ± 0.03 eV, reaction energy 0.79 ± 0.03 eV
* CC1=C(S)NCNC1(C)S, Ea = 2.68 ± 0.03 eV, reaction energy 0.62 ± 0.03 eV  ([1,3] hydrogen shift)

---

Start: C=N[C@@]12C[C@]1(O)CC2=C
* C=NC1=C(C)CC(=O)C1, Ea = 1.12 ± 0.03 eV, reaction energy -2.21 ± 0.03 eV
* C=C1CC(=O)C/C1=N/C, Ea = 1.21 ± 0.03 eV, reaction energy -1.94 ± 0.03 eV
* C=C1C=C(O)C/C1=N/C, Ea = 1.64 ± 0.03 eV, reaction energy -1.76 ± 0.03 eV
* C=NC1(C)C(=C)CC1=O, Ea = 2.99 ± 0.03 eV, reaction energy -0.95 ± 0.03 eV
* C=NC1(C(=C)C)CC1=O, Ea = 3.62 ± 0.03 eV, reaction energy -0.10 ± 0.03 eV

---

Start: C=N[C@@](C)(P)[C@](O)(F)CC
* C=NC(C)(P)C(=O)CC.F, Ea = 1.84 ± 0.03 eV, reaction energy 0.55 ± 0.03 eV  (loss of hydrogen fluoride)
* C/N=C(\C)P.CCC(=O)F, Ea = 2.24 ± 0.03 eV, reaction energy 0.19 ± 0.03 eV
* C=NC(C)(P)/C(O)=C/C.F, Ea = 2.58 ± 0.03 eV, reaction energy 0.99 ± 0.03 eV  (loss of hydrogen fluoride)